Loss of propene: 6 computed examples (gas phase, electronic energies; products apart; closed-shell steps only; from a machine-learned potential)

barrier, reaction energy in eV
C=CCC(=S)S>>C=CC.S=C=S  1.53 ± 0.02  -0.24 ± 0.02
C=CC[Si](C)(P)N(C)S>>C=CC.CN(S)[Si](C)=P  1.69 ± 0.03  +1.30 ± 0.03
CCCC(F)(F)C#N>>C=CC.N=C=C(F)F  3.45 ± 0.02  +2.96 ± 0.02
CC(C)/C(C#N)=C/O>>C=CC.N=C=C=CO  3.56 ± 0.03  +2.83 ± 0.02
CC(C)CC(N)CCO>>C=CC.CC(N)CCO  4.16 ± 0.09  +1.03 ± 0.03
C=CCO/C=C\F>>C=CC.O=C=CF  2.22 ± 0.02  +0.70 ± 0.02